Lowest calculated barriers found (electronic energies, gas phase; products apart)

{
 "reactant": "C=C(C)C(C)(Br)C(C)(S)S",
 "reactions_kcal_mol": [
  {
   "product": "CC(=S)S.CC(C)=C(C)Br",
   "reaction_energy": 7.0,
   "barrier": 36.8,
   "error": 0.7
  },
  {
   "product": "C=C(C)C(C)(Br)C(C)=S.S",
   "reaction_energy": 11.6,
   "barrier": 43.7,
   "error": 0.8,
   "type": "loss of hydrogen sulfide"
  },
  {
   "product": "Br.C=C(C)C(=C)C(C)(S)S",
   "reaction_energy": 18.1,
   "barrier": 46.7,
   "error": 0.8,
   "type": "loss of hydrogen bromide"
  },
  {
   "product": "CC1(C)S[C@](C)(S)[C@]1(C)Br",
   "reaction_energy": -12.6,
   "barrier": 51.6,
   "error": 2.1
  },
  {
   "product": "C=C(S)S.CC(C)=C(C)Br",
   "reaction_energy": 17.0,
   "barrier": 55.5,
   "error": 0.7
  }
 ]
}